Isomers by computed energy, kJ/mol (gas phase, no zero-point energy; best shapes found; ±3 kJ/mol)

| isomer | energy |
|---|---|
| C[C@@]1(N)CCP[C@@](S)(CN)C1 | 0 |
| C[C@@]1(N)CCP[C@H]1[C@H](S)CN | 21 |
| CC(N)(CCP)CC(=S)CN | 84 |
| CC(N)(/C=C(/S)CN)CCP | 111 |
| C[C@@](N)(CCP)C[C@@]1(S)CN1 | 145 |
| C[C@@](N)(CCP)[C@H]1S[C-]1C[NH3+] | 327 |

| isomer | energy |
|---|---|
| C=C(S)C(=O)ON(C)C=N | 0 |
| C=C(S)C(=O)ON/C=N/C | 8 |
| CN(C=N)OC1(O)CC1=S | 169 |

| isomer | energy |
|---|---|
| O=C1C(Cl)=CC12CC2 | 0 |
| O=C=C(Cl)C=C1CC1 | 59 |
| O=C1/C(=C\Cl)C12CC2 | 134 |
| ClC1=C2OCCC2=C1 | 216 |

| isomer | energy |
|---|---|
| C=C1CCCNC1=S | 0 |
| C=C1CCCN=C1S | 41 |
| CC1=C([S-])[NH+]=CCC1 | 107 |
| C=CCC(=C)C(=N)S | 112 |
| C=NC(=S)C(=C)CC | 112 |
| C=C(C=S)CCC=N | 119 |

| isomer | energy |
|---|---|
| CCC1C(=O)NOC1(C)C | 0 |
| CCC(=C=O)C(C)(C)ON | 127 |
| CC(C)(ON)C1(C=O)CC1 | 149 |

| isomer | energy |
|---|---|
| C=C(C=S)C(=N)OCC | 0 |
| CCOC(=N)C1=CSC1 | 1 |
| CCOC1=NC/C1=C\S | 58 |
| CCOC1=C(C=S)CN1 | 64 |
| CCO[C@@H]1N2C[C@]12C=S | 177 |

| isomer | energy |
|---|---|
| CC1=C(C)[C@@H](Br)O[C@@H]1Cl | 0 |
| CC(=O)C(Br)/C(C)=C\Cl | 22 |
| C/C(=C/Cl)C(C)(Br)C=O | 54 |
| C=C(/C(C)=C\Cl)C(O)Br | 75 |
| C/C(=C/Cl)[C@@]1(C)O[C@@H]1Br | 116 |

| isomer | energy |
|---|---|
| CC(=O)/C(Cl)=C\C=C=N | 0 |
| CC(=O)C(Cl)=C=CC=N | 51 |
| C/C(O)=C(\Cl)C#CC=N | 73 |

| isomer | energy |
|---|---|
| C[C@H]1C=C[C@H]([C@](C)(Cl)NO)C1 | 0 |
| C/C=C1/C[C@@H](C)[C@](C)(Cl)NO1 | 8 |
| C/C=C/[C@H]1ON[C@@](C)(Cl)[C@@H]1C | 25 |
| CC=C=C[C@@H](C)[C@](C)(Cl)NO | 119 |

| isomer | energy |
|---|---|
| Br[C@@]12CC[C@@H]1C=NO2 | 0 |
| [O-]/[NH+]=C\C1=C(Br)CC1 | 82 |
| C=C(Br)C(=C)CN=O | 112 |
| C=C1CCC1(Br)N=O | 123 |
| O=NCC1=C(Br)CC1 | 128 |
| C=C=C(Br)CCN=O | 162 |
| ON1CC12CC=C2Br | 171 |